Substituent effects on [R]CC(=O)CC(O)CC, computed (electronic energies, gas phase; products apart; lowest routes found)

R = trifluoromethoxy: CCC(O)CC(=O)COC(F)(F)F → C=C(O)COC(F)(F)F.CCC=O

| R | barrier (kcal/mol) | reaction energy (kcal/mol) |
|---|---|---|
| H | 39.7 ± 0.3 | 26.8 ± 0.3 |
| silyl | 40.4 ± 0.6 | 28.4 ± 0.6 |
| ethynyl | 41.7 ± 0.4 | 26.2 ± 0.4 |
| trifluoromethoxy | 42.1 ± 0.9 | 23.8 ± 0.9 |
| carboxymethyl | 42.2 ± 0.5 | 26.6 ± 0.5 |